Calculated reactions (gas phase, no zero-point energy; closed-shell steps only; machine-learned potential)

Reactant: NCC(=C=O)CS
Product: C=C(CN)C(=O)S
Barrier: 40 ± 1 kcal/mol

Reactant: NCC(=C=O)CS
Product: NCC1(C=O)CS1
Barrier: 46 ± 2 kcal/mol

Reactant: NCC(=C=O)CS
Product: NCC1CSC1=O
Barrier: 46 ± 1 kcal/mol

Reactant: NCC(=C=O)CS
Product: NCC(C#[O+])C[S-]
Barrier: 47 ± 1 kcal/mol

Reactant: NCC(=C=O)CS
Product: C=S.NCC#CO
Barrier: 60 ± 1 kcal/mol

Reactant: NCC(=C=O)CS
Product: NC/C(C=O)=C\S
Barrier: 63 ± 1 kcal/mol

Reactant: NCC(=C=O)CS
Product: O=C1NCC1CS
Barrier: 65 ± 1 kcal/mol

Reactant: NCC(=C=O)CS
Product: C=N.O=C=CCS
Barrier: 66 ± 1 kcal/mol

Reactant: O=C=C(CCO)c1ccccc1
Product: O=C1OCCC1c1ccccc1
Barrier: 48 ± 1 kcal/mol

Reactant: O=C=C(CCO)c1ccccc1
Product: O=C=C1CCO[C@H]2C=CC=C[C@H]12
Barrier: 87 ± 1 kcal/mol

Reactant: O=C=C(CCO)c1ccccc1
Product: C=O.CC(=C=O)c1ccccc1
Barrier: 94 ± 1 kcal/mol

Reactant: O=C=C(CCO)c1ccccc1
Product: O=C1C(CCO)=C2C=CC1C=C2
Barrier: 96 ± 1 kcal/mol

Reactant: COCC=C=O
Product: C=CC(=O)OC
Barrier: 43 ± 1 kcal/mol

Reactant: COCC=C=O
Product: C=CC=O.C=O
Barrier: 53 ± 1 kcal/mol

Reactant: COCC=C=O
Product: CO/C=C/C=O
Barrier: 58 ± 1 kcal/mol

Reactant: COCC=C=O
Product: C=C=C=O.CO
Barrier: 62 ± 1 kcal/mol

Reactant: COCC=C=O
Product: OC1=CCOC1
Barrier: 78 ± 1 kcal/mol

Reactant: COCC=C=O
Product: COCC#CO
Barrier: 93 ± 1 kcal/mol

Reactant: CC(=O)OC(=C=O)CC(N)=O
Product: CC(=O)OC(=C=O)CC(=N)O
Barrier: 48 ± 1 kcal/mol

Reactant: CC(=O)OC(=C=O)CC(N)=O
Product: CC(=O)OC1C=C(N)OC1=O
Barrier: 51 ± 1 kcal/mol

Reactant: CC(=O)OC(=C=O)CC(N)=O
Product: CC(=O)OC1CC(=O)NC1=O
Barrier: 51 ± 1 kcal/mol

Reactant: CC(=O)OC(=C=O)CC(N)=O
Product: C=C(C=O)OC(C)=O.N=C=O
Barrier: 66 ± 1 kcal/mol

Reactant: CC(=O)OC(=C=O)CC(N)=O
Product: C=C(O)OC(=C=O)CC(N)=O
Barrier: 78 ± 1 kcal/mol

Reactant: CC(=O)OC(=C=O)CC(N)=O
Product: CC(=O)OC(C)=C=O.N=C=O
Barrier: 88 ± 1 kcal/mol

Reactant: N#CC(=C=O)CCN
Product: N=C=C1CCNC1=O
Barrier: 58 ± 1 kcal/mol

Reactant: N#CC(=C=O)CCN
Product: C=CC(=C=O)C#N.N
Barrier: 65 ± 1 kcal/mol

Reactant: N#CC(=C=O)CCN
Product: N=C1NCCC1=C=O
Barrier: 65 ± 1 kcal/mol

Reactant: N#CC(=C=O)CCN
Product: C=C(C#N)C=O.C=N
Barrier: 65 ± 2 kcal/mol

Reactant: N#CC(=C=O)CCN
Product: C=CN.N=C=C=C=O
Barrier: 70 ± 1 kcal/mol

Reactant: COC(=O)CC=C=O
Product: CO[C@]12C[C@H]1C(=O)O2
Barrier: 42 ± 1 kcal/mol

Reactant: COC(=O)CC=C=O
Product: COC1C=CC(=O)O1
Barrier: 49 ± 1 kcal/mol

Reactant: COC(=O)CC=C=O
Product: COC1=CCC(=O)O1
Barrier: 56 ± 1 kcal/mol

Reactant: COC(=O)CC=C=O
Product: CO.O=C=CC=C=O
Barrier: 76 ± 1 kcal/mol

Reactant: COC(=O)CC=C=O
Product: CO/C(O)=C/C=C=O
Barrier: 77 ± 1 kcal/mol

Reactant: COC(=O)CC=C=O
Product: CC1CC(=O)OC1=O
Barrier: 78 ± 1 kcal/mol